Computed reactions and barriers (gas phase, electronic energies; reactants and products apart; closed-shell steps only; from a machine-learned potential)

CN1CC[C@H:1](C)[C@H:2]1[NH2:3]>>CN1CC[C:1](C)=[CH:2]1.[NH3:3]
broken C1-H4, C2-N3; formed N3-H4
energy change +15.0 ± 0.6 kcal/mol, Ea = 67.2 ± 0.6 kcal/mol

C[C@H]1CC[N:1](C)[C@@H:2]1[NH2:3]>>CC(CC[NH:1]C)[CH:2]=[NH:3]
broken N1-C2, N3-H4; formed N1-H4
energy change +13.7 ± 0.6 kcal/mol, Ea = 72.7 ± 0.6 kcal/mol

CN1CC[C@H:1](C)[C@H:2]1[NH2:3]>>CN(CC[CH2:1]C)[CH:2]=[NH:3]
broken C1-C2, N3-H4; formed C1-H4
energy change +4.9 ± 0.6 kcal/mol, Ea = 91.6 ± 0.6 kcal/mol

CN1C[CH2:2][C@H:1](C)[C@H:3]1[NH2:4]>>CN(C/[CH:2]=[CH:1]\C)[CH:3].[NH3:4]
broken C1-C3, C2-H5, C3-N4; formed N4-H5
energy change +68.2 ± 0.6 kcal/mol, Ea = 104.4 ± 0.6 kcal/mol

C1N[CH:1]=[CH:2]O1.F/C([CH3:3])=[C:4]1/CS1>>FC(=[CH2:3])[C@@:4]1([C@@H:1]2NCO[CH2:2]2)CS1
broken C3-H5; formed C1-C4, C2-H5
energy change -32.2 ± 0.8 kcal/mol, Ea = 33.3 ± 0.8 kcal/mol

F/C(Br)=[N:3]/[CH2:2]C=C=[NH:1]>>C(C=[CH2:2])#[N:1].FC(Br)=[NH:3]
broken N1-H4, C2-N3; formed N3-H4
energy change -6.5 ± 0.6 kcal/mol, Ea = 44.9 ± 0.7 kcal/mol

F/[C:4](Br)=[N:3]/C[CH:2]=C=[NH:1]>>F[C@H:4](Br)[N:3]1C[C@H:2]1C#[N:1]
broken N1-H5; formed C2-N3, C4-H5
energy change -4.8 ± 0.6 kcal/mol, Ea = 48.9 ± 0.6 kcal/mol

F/C(Br)=N/C[CH:2]=C=[NH:1]>>F/C(Br)=N/C[CH2:2]C#[N:1]
broken N1-H3; formed C2-H3
energy change -26.5 ± 0.6 kcal/mol, Ea = 66.7 ± 0.6 kcal/mol

F/C(Br)=N/[CH2:2]C=C=[NH:1]>>F/C(Br)=N/[CH:2]=C/C#[N:1].[H:3][H:4]
broken N1-H3, C2-H4; formed H3-H4
energy change +7.1 ± 0.6 kcal/mol, Ea = 66.8 ± 0.6 kcal/mol

F/[C:3](Br)=[N:2]/CC=C=[NH:1]>>F[C:3]1(Br)[N:1]=C=CC[NH:2]1
broken N1-H4; formed N1-C3, N2-H4
energy change +19.0 ± 0.6 kcal/mol, Ea = 68.2 ± 0.6 kcal/mol

N=[C:1]=[CH:2]C/N=[C:3](/F)[Br:4]>>N=[C:1]1[CH:2]([Br:4])CN=[C:3]1F
broken C3-Br4; formed C1-C3, C2-Br4
energy change -27.2 ± 0.6 kcal/mol, Ea = 68.4 ± 2.1 kcal/mol

FC[C@:2]([C@@H](S)CS)([CH3:1])[F:3]>>FC[C:2](C(S)CS)=[CH2:1].[FH:3]
broken C1-H4, C2-F3; formed F3-H4
energy change +16.1 ± 0.6 kcal/mol, Ea = 62.4 ± 0.6 kcal/mol

C[C@@:1](CF)([F:2])[C@@H:3](S)CS>>C/[C:1](CF)=[C:3](\S)CS.[FH:2]
broken C1-F2, C3-H4; formed F2-H4
energy change +12.9 ± 0.6 kcal/mol, Ea = 65.5 ± 0.6 kcal/mol

C[C@:1]([C@@H](S)CS)([F:2])[CH2:3]F>>C/[C:1](C(S)CS)=[CH:3]/F.[FH:2]
broken C1-F2, C3-H4; formed F2-H4
energy change +14.4 ± 0.6 kcal/mol, Ea = 66.5 ± 0.6 kcal/mol

C[C@](F)(CF)[C@@H:1]([SH:2])[CH2:3]S>>CC(F)(CF)/[CH:1]=[CH:3]/S.[SH2:2]
broken C1-S2, C3-H4; formed S2-H4
energy change +19.2 ± 0.6 kcal/mol, Ea = 74.6 ± 0.6 kcal/mol

C[C@](F)(CF)[C@@H:1]([SH:2])[CH2:3]S>>CC(F)(CF)[CH:1]=[S:2].S[CH3:3]
broken C1-C3, S2-H4; formed C3-H4
energy change +24.2 ± 0.6 kcal/mol, Ea = 84.0 ± 0.6 kcal/mol